Loss of formaldehyde, calculated (gas phase, electronic energies; products apart; closed-shell steps only; from a machine-learned potential)

(barrier, reaction energy; eV)
C=C(C)N(C=S)CO | C=C(C)/N=C/S.C=O | 1.50 ± 0.02 | +1.28 ± 0.02
COC1(C)CC=C1C(C)C | C=O.CC1=C(C(C)C)CC1 | 2.07 ± 0.02 | +0.53 ± 0.02
CN(C)OC(=C=O)CO | C=O.CN(C)OC=C=O | 3.23 ± 0.03 | +1.07 ± 0.03
C=N[C@@](Cl)(OC)[C@H](P)CO | C=NC(Cl)(CP)OC.C=O | 3.89 ± 0.03 | +0.80 ± 0.03
COC(C)(C)CBN | C=O.CC(C)CBN | 3.90 ± 0.09 | +0.58 ± 0.02
C[C@@H]1OC[C@H]1CO | C=O.CC1CCO1 | 4.10 ± 0.01 | +0.86 ± 0.01